Computed activation energies (electronic energies, gas phase)

C=COC(S)/C=C/CF

| product | barrier (kJ/mol) |
|---|---|
| O=CCC(/C=C/S)CF | 120 ± 3 |
| CC=O.FC/C=C/C=S | 138 ± 3 |
| O=CCC(/C=C\S)CF | 144 ± 3 |
| C=CO.FC/C=C/C=S | 172 ± 3 |
| C=C=O.FCC/C=C/S | 198 ± 3 |
| C=C=O.FCC/C=C\S | 210 ± 3 |
| CC=O.FCC=C=CS | 224 ± 3 |
| C=CO/C=C/C=C/F.S | 255 ± 3 |
| FCC1C=C(S)OCC1 | 275 ± 3 |


C=COC(/C=C/C(N)=O)CO

| product | barrier (kJ/mol) |
|---|---|
| NC(=O)C(/C=C\CO)CC=O | 138 ± 3 |
| C[C@H]1OC[C@@H](/C=C/C(N)=O)O1 | 217 ± 3 |
| NC(=O)/C=C/C1COCCO1 | 343 ± 3 |


C=COC(Br)/C=C\CC(=O)O

| product | barrier (kJ/mol) |
|---|---|
| O=CCC(/C=C/Br)CC(=O)O | 159 ± 3 |
| C/C=[O+]\[C-](Br)/C=C\CC(=O)O | 225 ± 3 |
| C=C.O=C(Br)/C=C\CC(=O)O | 311 ± 9 |


C=COC(/C=C/CCl)S(C)=O

| product | barrier (kJ/mol) |
|---|---|
| CS(=O)/C=C/C(CCl)CC=O | 142 ± 3 |
| C=CO/C=C\CCCl.C=S=O | 157 ± 3 |
| CS(=O)/C=C\C(CCl)CC=O | 165 ± 3 |
| C=C=O.CS(=O)/C=C\CCCl | 221 ± 3 |
| C=COC(/C=C/CCl)[S+]([CH2-])O | 227 ± 3 |
| [CH2-][S+]1OCCOC1/C=C/CCl | 326 ± 3 |


C=COC(C=C)c1ccccc1

| product | barrier (kJ/mol) |
|---|---|
| O=CCC/C=C/c1ccccc1 | 117 ± 2 |
| C=C/C=C1/C=CC=CC1CC=O | 166 ± 2 |
| C=C[C-](/[O+]=C\C)c1ccccc1 | 230 ± 2 |
| C=C[C@H]1O[C@@H]2C[C@H]3C=C[C@@H]2C1=C3 | 247 ± 2 |


C=COC(/C=C/CC#N)CF

| product | barrier (kJ/mol) |
|---|---|
| N#CCC(/C=C/CF)CC=O | 121 ± 3 |
| CC=O.N#CC/C=C/C=C\F | 197 ± 3 |
| CC=O.N#CCC=C=CCF | 243 ± 3 |
| N#CCC1C=C(CF)OCC1 | 282 ± 3 |
| C=CO[C@H](/C=C/[C@H]1C=N1)CF | 326 ± 9 |
| C#C.N#CC/C=C/C(O)CF | 352 ± 3 |


C#CC(C=C)OC=C

| product | barrier (kJ/mol) |
|---|---|
| C#C/C=C/CCC=O | 112 ± 1 |
| C=CC=C=CCC=O | 116 ± 1 |
| C=C=CC=C.C=C=O | 200 ± 1 |
| C#CC=C=C.CC=O | 224 ± 1 |
| C#CC1=CCCCO1 | 260 ± 1 |
| C=COC1=CCC=C1 | 321 ± 1 |


C=COC(C=C)/C=C/c1ccc(F)cc1

| product | barrier (kJ/mol) |
|---|---|
| C=C/C=C\C(CC=O)c1ccc(F)cc1 | 140 ± 4 |